Computed reactant, transition state and product (gas phase, no zero-point energy; ±0.6 kcal/mol)

C=C=C=NCC(C)OC → C=C(C)OC.C=CC#N

20
reactant, positions in Å
C -2.082 2.958 0.529
C -2.032 1.723 0.074
C -1.970 0.525 -0.358
N -2.018 -0.624 -0.809
C -0.898 -1.546 -0.638
C 0.333 -0.979 0.035
C 1.340 -2.074 0.343
O 0.872 -0.016 -0.855
C 1.628 0.977 -0.203
H -1.256 3.392 1.081
H -2.951 3.585 0.369
H -1.274 -2.402 -0.077
H -0.628 -1.906 -1.632
H 0.031 -0.477 0.963
H 1.605 -2.605 -0.571
H 0.930 -2.785 1.059
H 2.252 -1.657 0.769
H 1.006 1.536 0.503
H 2.483 0.556 0.333
H 1.994 1.654 -0.969

20
transition state, 36 kcal/mol above the reactant
C -1.530 2.084 1.344
C -1.552 1.015 0.560
C -2.400 0.270 -0.205
N -2.511 -0.686 -0.918
C -0.776 -1.524 -1.068
C 0.242 -0.795 -0.403
C 0.998 -1.490 0.714
O 1.035 -0.075 -1.316
C 1.771 0.984 -0.741
H -0.608 2.396 1.814
H -2.417 2.670 1.538
H -1.114 -2.450 -0.627
H -0.795 -1.478 -2.146
H -0.427 0.118 0.224
H 1.741 -2.176 0.306
H 0.299 -2.057 1.327
H 1.506 -0.779 1.363
H 1.118 1.660 -0.179
H 2.560 0.620 -0.080
H 2.224 1.530 -1.562

20
product, -24 kcal/mol relative to the reactant
C -2.427 2.312 1.105
C -2.195 1.208 0.392
C -3.238 0.527 -0.313
N -4.067 -0.042 -0.889
C -0.358 -1.558 -0.915
C 0.852 -1.161 -0.515
C 1.520 -1.647 0.732
O 1.556 -0.316 -1.333
C 2.467 0.571 -0.712
H -1.620 2.803 1.627
H -3.416 2.740 1.179
H -0.907 -2.286 -0.339
H -0.788 -1.185 -1.831
H -1.212 0.765 0.307
H 2.475 -2.121 0.500
H 0.882 -2.377 1.222
H 1.716 -0.837 1.434
H 1.954 1.249 -0.025
H 3.253 0.041 -0.174
H 2.915 1.149 -1.513

Bond lengths, start to saddle to product (Å; atoms in order): N4–C5 1.46, 1.93, 4.01; C6–H14 1.10, 1.29, 2.94; C2–H14 3.14, 1.48, 1.08